Calculated reactions, lowest barriers found (electronic energies, gas phase; products apart; closed-shell steps only)

# COCCC(P)(Cl)CS

| product | barrier (kcal/mol) | reaction energy (kcal/mol) | kind |
|---|---|---|---|
| COCCC(=P)CS.Cl | 48 ± 1 | +16 ± 1 | loss of hydrogen chloride |
| COCC/C(P)=C\S.Cl | 53 ± 1 | +15 ± 1 | loss of hydrogen chloride |
| C=S.COCCC(P)Cl | 81 ± 1 | +27 ± 1 |  |

# C=CC(N)(CC)CNC

| product | barrier (kcal/mol) | reaction energy (kcal/mol) | kind |
|---|---|---|---|
| C/C=C(\N)CNC.C=C | 60 ± 1 | +20 ± 1 | loss of ethylene |
| C=C[C-]([NH3+])CC.C=NC | 63 ± 1 | +74 ± 1 |  |
| C=[C-]C([NH3+])(CC)CNC | 73 ± 1 | +65 ± 1 | [1,3] hydrogen shift |
| C=CC(=N)CNC.CC | 101 ± 1 | +14 ± 1 | loss of ethane |
| C=C.CCC(=N)CNC | 105 ± 1 | +18 ± 1 | loss of ethylene |

# C=C(CSC)C(N)O

| product | barrier (kcal/mol) | reaction energy (kcal/mol) | kind |
|---|---|---|---|
| C=C(C=O)CSC.N | 38 ± 1 | +8 ± 1 | loss of ammonia |
| C=C(C)C(N)O.C=S | 42 ± 1 | +25 ± 1 |  |
| C=C(C=N)CSC.O | 55 ± 1 | +11 ± 1 | loss of water |
| C=CCSC.NC=O | 74 ± 1 | +1 ± 1 |  |
| CSC[C@]1(C)N[C@H]1O | 74 ± 1 | +11 ± 1 |  |
| C=C(CS)C(O)NC | 81 ± 1 | +7 ± 1 |  |

# N#CC1COOO1

| product | barrier (kcal/mol) | reaction energy (kcal/mol) | kind |
|---|---|---|---|
| C=O.N#C/C=[O+]\[O-] | 24 ± 1 | +8 ± 1 | retro-[3+2] cycloaddition |
| N#CC(=O)C[OH+][O-] | 50 ± 2 | -4 ± 1 |  |

# C[C@H]1NCO[C@@H]1N

| product | barrier (kcal/mol) | reaction energy (kcal/mol) | kind |
|---|---|---|---|
| CC(C=N)NCO | 56 ± 1 | +9 ± 1 |  |
| C=N[C@H](C)[C@@H](N)O | 57 ± 1 | +8 ± 1 |  |
| C.NC1C=NCO1 | 91 ± 2 | +14 ± 1 | loss of methane |

# C/B=C(\C#C/C=N\C)CC

| product | barrier (kcal/mol) | reaction energy (kcal/mol) | kind |
|---|---|---|---|
| CBC(=C=NC)C#CCC | 45 ± 1 | -18 ± 1 |  |

# CNCCOC=C=C=O

| product | barrier (kcal/mol) | reaction energy (kcal/mol) | kind |
|---|---|---|---|
| CN1CCOC=CC1=O | 50 ± 1 | -41 ± 1 |  |
| CNCCC(=C=O)C=O | 51 ± 1 | -26 ± 1 | [1,3] shift of a group |
| CNC1COC=C1C=O | 58 ± 1 | -28 ± 1 |  |
| C#CC=O.CNCC=O | 60 ± 1 | +23 ± 1 |  |
| CC(=C=O)C1NCCO1 | 68 ± 1 | -24 ± 1 |  |

# C[C@H]1/C(=C/C(N)=O)[C@H]1C=N

| product | barrier (kcal/mol) | reaction energy (kcal/mol) | kind |
|---|---|---|---|
| C[C@H]1/C(=C/C(=N)O)[C@H]1C=N | 45 ± 1 | +11 ± 1 | [1,3] hydrogen shift |
| CC1C=CN/C1=C\C(N)=O | 65 ± 1 | -41 ± 1 | [1,3] shift of a group |
| N=C[C@H]1[C@H]2C[C@@]12/C=C(/N)O | 74 ± 1 | +29 ± 1 |  |